Calculated reactions, lowest barriers found (electronic energies, gas phase; reactants and products apart; closed-shell steps only)

From C=CC(C)(Br)C=C=CF
→ Br.C=CC(=C)C=C=CF: Ea = 42.6 ± 2.1 kcal/mol, energy change 17.3 ± 0.7 kcal/mol
→ C[C@@H]1[C@H](C#CF)[C@@]1(C)Br: Ea = 50.3 ± 0.7 kcal/mol, energy change 18.0 ± 0.6 kcal/mol
→ C#CCF.C=CC(=C)Br: Ea = 63.0 ± 0.6 kcal/mol, energy change 24.4 ± 0.6 kcal/mol
→ C#C.C/C(Br)=C\C=C\F: Ea = 63.8 ± 0.6 kcal/mol, energy change 20.7 ± 0.6 kcal/mol
→ C#CCF.C=C=C(C)Br: Ea = 73.3 ± 0.7 kcal/mol, energy change 37.5 ± 0.6 kcal/mol


From C1=NCONC1.CC(=N)OC=N
→ CC(N)(OC=N)N1CC=NCO1: Ea = 42.2 ± 0.8 kcal/mol, energy change -18.6 ± 0.8 kcal/mol
→ CC(N)(OC=N)N1C=CNOC1: Ea = 42.2 ± 0.9 kcal/mol, energy change -9.5 ± 0.8 kcal/mol
→ CC(=N)OC(N)N1CC=NCO1: Ea = 44.0 ± 0.8 kcal/mol, energy change -20.3 ± 0.8 kcal/mol


From C=C1S[C@@]2(Cl)C[C@@H]1[C@H]2O
→ CC1=CCC(Cl)(C=O)S1: Ea = 38.0 ± 0.7 kcal/mol, energy change -16.4 ± 0.6 kcal/mol
→ C=C1CCC(Cl)(C=O)S1: Ea = 80.6 ± 0.7 kcal/mol, energy change -14.8 ± 0.6 kcal/mol


From C#CCNF.C=C1[C@@H](C)[C@@H]1N
→ CC1C(N)=C1C/C=C/CNF: Ea = 38.9 ± 0.8 kcal/mol, energy change -32.9 ± 0.8 kcal/mol


From CC1=C2CCC2OCN1
→ C=O.CC(=N)C1=CCC1: Ea = 39.2 ± 0.7 kcal/mol, energy change 22.7 ± 0.7 kcal/mol
→ C=N/C(C)=C1/CCC1O: Ea = 61.0 ± 0.6 kcal/mol, energy change 5.9 ± 0.6 kcal/mol


From C#C/C(C)=C(\[SiH3])CO
→ C#C[C@@]1(C)[SiH2][C@@H]1CO: Ea = 60.1 ± 0.6 kcal/mol, energy change 10.9 ± 0.6 kcal/mol
→ CC1=C=C[SiH2]C1CO: Ea = 64.7 ± 0.6 kcal/mol, energy change 9.9 ± 0.6 kcal/mol


From CC=C=CC(C)(N)ON
→ C/C=C/C=C(/C)N.N=O: Ea = 36.9 ± 0.6 kcal/mol, energy change 11.0 ± 2.1 kcal/mol
→ CC=C=CC(C)=N.NO: Ea = 55.1 ± 0.7 kcal/mol, energy change 12.8 ± 0.6 kcal/mol
→ CC#C/C=C(\C)ON.N: Ea = 58.8 ± 0.7 kcal/mol, energy change 12.9 ± 0.6 kcal/mol
→ C#CC(C)N.CC(N)=O: Ea = 63.7 ± 2.1 kcal/mol, energy change -36.4 ± 0.6 kcal/mol


From O=C[C@@H]1C[C@H]1C1CCC1
→ CC(C=C=O)C1CCC1: Ea = 61.9 ± 2.0 kcal/mol, energy change -4.4 ± 0.4 kcal/mol
→ O=C/C=C\CC1CCC1: Ea = 63.6 ± 2.0 kcal/mol, energy change -3.6 ± 0.4 kcal/mol
→ C/C(=C/C=O)C1CCC1: Ea = 70.7 ± 0.4 kcal/mol, energy change -6.8 ± 0.4 kcal/mol
→ O=CC/C=C\C1CCC1: Ea = 95.5 ± 0.4 kcal/mol, energy change -1.6 ± 0.4 kcal/mol


From O=C(O)C[C@@H]1C[C@H]1c1ccc(Cl)cc1
→ O=C(O)/C=C\C/C=C1\C=CC(Cl)=CC1: Ea = 71.8 ± 1.0 kcal/mol, energy change 26.6 ± 1.0 kcal/mol
→ C=C(CCC(=O)O)c1ccc(Cl)cc1: Ea = 72.3 ± 2.2 kcal/mol, energy change -7.1 ± 1.0 kcal/mol
→ C[C@@H]1C[C@H]1c1ccc(Cl)cc1.O=C=O: Ea = 77.4 ± 1.0 kcal/mol, energy change -4.9 ± 1.0 kcal/mol
→ C/C(=C\CC(=O)O)c1ccc(Cl)cc1: Ea = 106.8 ± 2.5 kcal/mol, energy change -7.2 ± 1.0 kcal/mol


From C#C[C@@H]1C[C@@H]1F
→ C#CC(F)C=C: Ea = 61.6 ± 2.0 kcal/mol, energy change -5.3 ± 0.4 kcal/mol
→ C#C/C=C(/C)F: Ea = 62.3 ± 0.5 kcal/mol, energy change -16.4 ± 0.4 kcal/mol
→ C#CCC(=C)F: Ea = 63.7 ± 2.0 kcal/mol, energy change -11.9 ± 0.4 kcal/mol
→ FC1C=C=CC1: Ea = 64.5 ± 2.0 kcal/mol, energy change 20.3 ± 0.4 kcal/mol
→ C#CC(=C)CF: Ea = 76.0 ± 2.0 kcal/mol, energy change -10.8 ± 0.4 kcal/mol
→ C#CC1C=C1.F: Ea = 81.0 ± 0.4 kcal/mol, energy change 34.7 ± 0.4 kcal/mol
→ F/C=C1\[C@H]2C[C@@H]12: Ea = 86.8 ± 0.4 kcal/mol, energy change 11.5 ± 0.4 kcal/mol
→ C=C1[C@@H]2C(F)[C@@H]12: Ea = 92.2 ± 2.0 kcal/mol, energy change 5.6 ± 0.4 kcal/mol
→ C=C=C/C=C\F: Ea = 95.0 ± 2.3 kcal/mol, energy change -10.9 ± 0.4 kcal/mol


From N#CC[C@@H]1C[C@@H]1c1cccs1
→ N#C/C=C\CCc1cccs1: Ea = 70.8 ± 2.1 kcal/mol, energy change -6.6 ± 0.8 kcal/mol


From CC(C)[C@@H]1C[C@H]1S(C)(=O)=O
→ CC(C)C1CC1=S(C)(=O)O: Ea = 68.0 ± 0.7 kcal/mol, energy change 56.5 ± 0.7 kcal/mol
→ CC(C)C1C=S(C)(=O)OC1: Ea = 78.5 ± 2.1 kcal/mol, energy change 36.8 ± 0.7 kcal/mol
→ C/C(=C/C(C)C)S(C)(=O)=O: Ea = 90.5 ± 2.1 kcal/mol, energy change -2.7 ± 0.7 kcal/mol